Isomers, calculated energies in kJ/mol (electronic energies, gas phase; best shapes found; from a machine-learned potential)

isomer,energy
CC/C(C)=C\C(=O)CO,0
C/C=C(C)/C=C(\O)CO,49 ± 2
CC1=C([C@H](O)CO)[C@H]1C,197 ± 2

isomer,energy
CC1CCB(O)N1P,0
OB1CCC(CP)N1,24 ± 2
NB(O)C/C=C/CP,56 ± 2
NB(O)CC/C=C/P,62 ± 2
CCB(O)/N=C/CP,112 ± 2
CCB(O)/N=C\CP,114 ± 2
O[BH-]1CCC(CP)=[NH+]1,159 ± 2
CCC(CP)/N=B\O,171 ± 2
O[B-]12CC1C(CP)[NH2+]2,271 ± 2

isomer,energy
C/C=C(/C)C(=S)Cl,0
C=C/C(C)=C(\S)Cl,20 ± 2
CC1=C(S)CC1Cl,22 ± 2
C[C@]12CC[C@@]1(Cl)S2,29 ± 2
CC1=CCC1(S)Cl,41 ± 2

isomer,energy
N/N=C\Cc1ccccc1,0
N=NCCc1ccccc1,24 ± 3
C1=C[C@H]2CC=NN[C@@H]2C=C1,78 ± 3
N/N=C\C=C1C=CCC=C1,97 ± 3
NN[C]Cc1ccccc1,171 ± 3
N=N[C@H]1C[C@]12C=CC=CC2,182 ± 3

isomer,energy
CN(C(=O)Cl)C(=O)CCN,0
CN(C(=O)Cl)/C(O)=C/CN,63 ± 3
CO/C(Cl)=N/C(=O)CCN,87 ± 3

isomer,energy
N=C[C@]1([C@H](F)C#CCl)O[C@@H]1N,0
N/C=C(\C=[NH+]/[O-])C(F)C#CCl,58 ± 3
N[C@H]1ONC=C1[C@H](F)C#CCl,70 ± 3
N/C=C(/C=[NH+]/[O-])C(F)C#CCl,99 ± 3

isomer,energy
C/C=N\N,0
CCN=N,21 ± 1
C/C=[NH+]\[NH-],84 ± 1
C[C]NN,173 ± 1

isomer,energy
N#C/C=N\C=C=O,0
N#CC1N=CC1=O,23 ± 2
N#CC1=C(O)C=N1,173 ± 2
N#CC1=N[C@H]2O[C@@H]12,189 ± 2
N#C[C@H]1N2[C][C@@]12O,280 ± 2

isomer,energy
C=C1CC(O)(Br)C(F)=C1C,0
CC1=C(CBr)CC(O)=C1F,10 ± 3
C=C(C)/C(C)=C(/F)C(=O)Br,41 ± 3
C=C1C[C@]2(Br)O[C@]2(F)[C@H]1C,73 ± 3

isomer,energy
C/C=C/C=N/N,0
N/N=C/C1CC1,47 ± 2
C=C/C=C\NN,52 ± 2